Calculated reactions (gas phase, electronic energies; relative to separate molecules; products in contact; from a machine-learned potential, ±2 kcal/mol)

CCC(=N)C[SH:4].OCN=[C:1]=[C:2]=[S:3]>>CCC(=N)C[S:4][CH:2]1/[C:1](=N/CO)[S:3]1
broken S4–H5; formed C1–S3, C2–S4, C2–H5
activation energy 20.1 kcal/mol   ΔE -40.2 kcal/mol

CCC(=N)[CH2:2]S.OCN=C=[C:1]=S>>CCC(=N)[CH:2]=[SH+].OCN=C=[CH:1][S-]
broken C2–H3; formed C1–H3
activation energy 22.8 kcal/mol   ΔE -0.1 kcal/mol

CCC(=N)C[SH:3].OCN=[C:1]=[C:2]=S>>CCC(=N)C[S:3]/[C:1](=N\CO)[CH:2]=S
broken S3–H4; formed C1–S3, C2–H4
activation energy 24.4 kcal/mol   ΔE -40.1 kcal/mol

CC[C:2](CS)=[NH:3].S=C=C=NC[OH:1]>>CC[C:2](CS)([O:1]CN=C=C=S)[NH2:3]
broken O1–H4; formed O1–C2, H4–N3
activation energy 31.6 kcal/mol   ΔE -13.7 kcal/mol